Calculated reactions (electronic energies, gas phase; relative to separate molecules; products apart, ions in contact; closed-shell steps only; from a machine-learned potential, ±3 kJ/mol)

C1OC([NH2:3])=[CH:4]S1.CO[C:1](P)=[S:2]>>CO[C@@H:1](P)[S:2][C@@H:4]1SCOC1=[NH:3]
broken N3–H5; formed C1–H5, S2–C4
activation energy 117 kJ/mol; ΔE = -61 kJ/mol


N=[C:1]1[O:2][CH2:3]C=C(Cl)[C:4]1=O>>N=[C:1]=[O:2].O=[C:4]=C(Cl)C=[CH2:3]
broken C1–C4, O2–C3
activation energy 250 kJ/mol; ΔE = +63 kJ/mol

O=C1C(Cl)=CC[O:3][C:2]1=[NH:1]>>O=C(/C(Cl)=C\C[OH:3])[C:2]#[N:1]
broken N1–H4, C2–O3; formed O3–H4
activation energy 270 kJ/mol; ΔE = +46 kJ/mol

O=C1C(Cl)=C[CH2:2]OC1=[NH:1]>>[O-]c1c(Cl)c[cH:2]oc1=[NH2+:1]
broken C2–H3; formed N1–H3
activation energy 283 kJ/mol; ΔE = -15 kJ/mol

N=C1O[CH2:1]C=C(Cl)C1=[O:2]>>N=c1o[cH:1]cc(Cl)c1[OH:2]
broken C1–H3; formed O2–H3
activation energy 363 kJ/mol; ΔE = -42 kJ/mol


C=CC(N)(C[CH:2](F)F)[O-:1]>>C=CC(N)(C[C-:2](F)F)[OH:1]
broken C2–H3; formed O1–H3
activation energy 119 kJ/mol; ΔE = +113 kJ/mol

[O-][C:3](CC(F)F)([CH:2]=[CH2:1])[NH2:4]>>[O-][C@:3]1(CC(F)F)[CH2:1][C@H:2]1[NH2:4]
broken C3–N4; formed C1–C3, C2–N4
activation energy 141 kJ/mol; ΔE = +63 kJ/mol

C=[CH:1][C:2]([O-])(CC(F)F)[NH2:3]>>C=[CH2:1].[O-][C:2](CC(F)F)=[NH:3]
broken C1–C2, N3–H4; formed C1–H4
activation energy 146 kJ/mol; ΔE = -47 kJ/mol

[O-][C:3](CC(F)F)([CH:2]=[CH2:1])[NH2:4]>>[O-][C@:3]1(CC(F)F)[CH2:1][C@@H:2]1[NH2:4]
broken C3–N4; formed C1–C3, C2–N4
activation energy 152 kJ/mol; ΔE = +48 kJ/mol

[O-][C:2](C=[CH2:1])(CC(F)F)[NH2:3]>>O=[C:2](C=[CH-:1])CC(F)F.[NH3:3]
broken C1–H4, C2–N3; formed H4–N3
activation energy 190 kJ/mol; ΔE = +88 kJ/mol